Computed reactions and their energies (gas phase, electronic energies; products apart; closed-shell steps only; from a machine-learned potential)

**C=CC[SH+]C(C)=O**
- CC1=[S+]CC(C)O1: ΔE -33.9 ± 0.5 kcal/mol
- C/C=C\[S+]=C(\C)O: ΔE -17.3 ± 0.5 kcal/mol
- C=CC/[S+]=C(\C)O: ΔE -12.7 ± 0.5 kcal/mol
- C=C1OC(C)C[SH+]1: ΔE +1.0 ± 0.5 kcal/mol
**C/N=C/[C@](C)(CN)C[C@@H](C)O**
- C/C=C/C(C)(/C=N/C)CN.O: ΔE +13.1 ± 0.8 kcal/mol
**C[C@H]1C[C@@H]2C[C@@H]2O1**
- C[C@@H]1C[C@@H]1CC=O: ΔE -0.1 ± 0.3 kcal/mol
- CC1=COC(C)C1: ΔE -13.0 ± 0.3 kcal/mol
- C=C1COC(C)C1: ΔE -7.7 ± 0.3 kcal/mol
- C=CC[C@@H]1C[C@@H]1O: ΔE +12.5 ± 0.3 kcal/mol
- C[C@H]1C=C[C@H](C)O1: ΔE -10.6 ± 0.3 kcal/mol
- CC(O)CC1C=C1: ΔE +35.1 ± 0.3 kcal/mol
- C/C=C\[C@@H]1C[C@@H]1O: ΔE +10.2 ± 0.3 kcal/mol